Calculated relative energies of isomers, kcal/mol (electronic energies, gas phase; best shapes found; from a machine-learned potential, ±0.6 kcal/mol)

| isomer | energy |
|---|---|
| CC1CC=CN=C1N | 0.0 |
| CC1CCC=NC1=N | 2.9 |
| CC(C#N)CCC=N | 7.6 |
| CCCC/C=N\C#N | 15.7 |
| N[C@]12C[C@H]1CCC=N2 | 19.8 |
| C/C=C/CCN=C=N | 23.4 |
| C=CCCCN=C=N | 25.5 |
| CC1=C([NH-])[NH+]=CCC1 | 46.5 |
| CC12CCCN=C1N2 | 48.2 |

| isomer | energy |
|---|---|
| NC1(F)CC(F)=CO1 | 0.0 |
| N=C(F)C/C(F)=C\O | 4.3 |
| NC(F)/C=C(/F)C=O | 7.9 |
| N[C@]1(F)C[C@]1(F)C=O | 18.7 |

| isomer | energy |
|---|---|
| O/C=C1\CC=C(P)C1 | 0.0 |
| O/C=C1/CCC(=P)C1 | 0.6 |
| C=C(P)CC(=C)C=O | 8.7 |
| O=C[C@]12CC[C@@]1(P)C2 | 16.1 |
| CC1(P)CCC1=C=O | 16.3 |

| isomer | energy |
|---|---|
| CC1CC(=O)C1=S | 0.0 |
| O[C@]12C[C@H]1CC2=S | 16.1 |
| C=CCC(O)=C=S | 19.3 |